Calculated relative energies of isomers, kcal/mol (electronic energies, gas phase; best shapes found; machine-learned potential, ±0.5 kcal/mol)

FS/N=C(\Cl)SF < FSN1SC1(F)Cl < F/N=C(\Cl)SSF < FSN(F)C(=S)Cl
0.0, 12.9, 22.9, 34.1

---

CC1C[N+]2=C1C(=O)C[BH2-]2 < C=[NH+]C1=C([O-])CBC1C < C[C@@H]1CN[C@@]12BCC2=O
0.0, 7.8, 27.0